Ring closure (ring of 6), calculated barrier and reaction energy (electronic energies, gas phase; from a machine-learned potential, ±0.6 kcal/mol)

(barrier, reaction energy; kcal/mol)
- N=C=N/C=N\C(=O)ON → N=c1ncnc(ON)o1: 6.5, -3.8
- C=C/C=C(/Cl)C(C)=S → CC1=C(Cl)C=CCS1: 13.2, -19.7
- C=C=C(S)C(=S)CC(C)O → C=C1[OH+]C(C)CC([S-])=C1S: 28.8, 24.6
- C#C/C(=N\C(=O)Cl)SC → CSC1=C=COC(Cl)=N1: 30.9, 25.5